Easiest reactions found, calculated (gas phase, no zero-point energy; products apart; from a machine-learned potential, ±0.6 kcal/mol)

CN1C(=O)OCN1CO

| product | barrier (kcal/mol) | reaction energy (kcal/mol) |
|---|---|---|
| C=O.CN1NCOC1=O | 47 | +19 |
| CN1N2COC1(O)OC2 | 55 | +19 |
| C/N=C(\O)OC/N=C/O | 75 | -5 |
| OCN1COC2(O)CN12 | 83 | +40 |
| O=C=O.[CH]N(CO)NC | 84 | +38 |
| CN(C=O)N(C=O)CO | 88 | -3 |

C#CCSCCC(=O)/C=C\C

| product | barrier (kcal/mol) | reaction energy (kcal/mol) |
|---|---|---|
| C/C=C\C(=O)CC=S.C=C=C | 42 | +21 |

CCCC(C)(F)SSC

| product | barrier (kcal/mol) | reaction energy (kcal/mol) |
|---|---|---|
| CC/C=C(\C)SSC.F | 53 | +15 |
| C=C(CCC)SSC.F | 63 | +17 |
| C=S.CCCC(C)(F)S | 74 | +33 |
| CCC(C)(CF)SSC | 88 | +3 |